Loss of hydrogen, calculated (gas phase, no zero-point energy; closed-shell steps only)

(barrier; kcal/mol)
CCC(OC)C(N)=C(N)N | CC/C(OC)=C(/N)C(=N)N.[H][H] | 61.1 ± 0.7
CCC(CC)PC | CCC(CC)=PC.[H][H] | 96.4 ± 0.5
N=CC(O)S | N=CC(O)=S.[H][H] | 88.2 ± 0.4
C[C@H](F)[C@H](N)O | CC(F)C(N)=O.[H][H] | 83.5 ± 0.5
CC(O)([SiH3])[SiH2]N=O | CC1([SiH2]N=O)O[SiH2]1.[H][H] | 61.1 ± 2.1
[BH3-]/[NH+]=C/F | B/N=C\F.[H][H] | 42.3 ± 0.3